Addition, calculated (electronic energies, gas phase; relative to separate molecules; closed-shell steps only)

barrier, reaction energy in kcal/mol
C/N=C(\F)N=N.CC(N)(N)C=O → C=N[C@@](F)(N=N)[C@H](O)C(C)(N)N: 36.8 ± 0.8, -13.7 ± 0.9
CC(S)C=C=O.N/C(Br)=C(/O)Cl → CC(S)CC(=O)O/C(Cl)=C(/N)Br: 31.0 ± 0.8, -36.9 ± 0.8
Cl/C=C1\CCS1.FC1NNCS1 → F[C@@H]1SCNN1[C@@]1(CCl)CCS1: 52.6 ± 0.8, -21.7 ± 0.9
CC1=COSC1.C[SiH2]C#CO → C[SiH2]C(=C=O)[C@@H]1OSC[C@H]1C: 12.4 ± 0.8, -52.9 ± 0.8
BrC1=CNO1.N#CC1=NNC=C1 → N#C[C@@]1([C@]2(Br)C=NO2)C=CNN1: 31.3 ± 0.8, 4.6 ± 0.8
C=NP(C)CO.O=C=C1CCN1 → C=[N+](/C([O-])=C1/CCN1)P(C)CO: -6.1 ± 0.8, -10.6 ± 0.8
C/C=N/C(=O)F.C=C(C)CCBr → C/C(CC(C)CCBr)=N\C(=O)F: 40.2 ± 0.8, -27.6 ± 0.8
C=CNP.NCCOC=O → NCCOCOC/C=N\P: 74.0 ± 0.7, 16.9 ± 0.7
ClC1=C2CC2=CO1.O[C@@]1(Cl)[C@@H]2OP21 → O[C@]1(Cl)P2O[C@]21[C@@]1(Cl)OCC2=C1C2: 38.8 ± 0.9, -24.6 ± 0.9
C[C@@H]1C[C@@H]1SP.S/C=N/C=C\Cl → C[C@@H]1C[C@@H]1SP[C@H](S)/N=C/CCl: 36.2 ± 2.2, -22.6 ± 0.8
C=C(N)PF.CC(C)C(N)S → CC(C)[C@@H](N)S[C@](C)(N)PF: 25.4 ± 0.8, -20.3 ± 0.8
C=C1CN=C1C.O=c1[nH]sn(S)[nH]o1 → CC1=NCC1Cn1oc(=O)[nH]sn1S: 70.1 ± 1.0, -22.4 ± 1.0
C/C=C/C(=O)F.N/C(F)=C(\N)S → CC[C@@H](C(=O)F)[C@@](N)(F)C(N)=S: 20.1 ± 0.8, -41.6 ± 0.8
C/C=C1/NN1C.Fc1ccc(Cl)o1 → C[C@@H](C1=NN1C)[C@H]1C=C(F)O[C@@H]1Cl: 36.0 ± 0.9, -16.4 ± 0.9
C/C=C1/NN1C.Fc1ccc(Cl)o1 → C=C[C@@]1([C@@H]2C=C(Cl)O[C@H]2F)NN1C: 42.1 ± 0.9, -25.6 ± 0.9